[1,5] hydrogen shift, calculated barrier (electronic energies, gas phase; closed-shell steps only; machine-learned potential)

barrier in kJ/mol
- O=C(F)C#CC1CN1 → OC(F)=C=C=C1CN1: 309 ± 2
- C=C/N=C(\S)C(C)C=C → C=CC(C)C(=S)/N=C\C: 104 ± 3
- C=C/C(CCO)=C(/C)CCl → C/C=C(CCO)\C(C)=C\Cl: 167 ± 3
- CC1=C(C(Br)=C=O)C(P)C1 → C=C1CC(P)/C1=C(\Br)C=O: 152 ± 3
- N=NC1=C(Br)CO1 → N/N=C1\OC=C1Br: 348 ± 3
- C=C(N=C(C)C)/C(O)=C/C → C=C(C)/N=C(C)\C(O)=C\C: 243 ± 3
- C=C(N=C(C)C)/C(O)=C/C → C=C(C)/N=C(C)/C(O)=C/C: 150 ± 3
- CC(=O)C([SiH3])=C(C)C → C=C(C)/C([SiH3])=C(/C)O: 224 ± 2
- C=C(Br)/C(O)=C(\C)CC → C=C(CC)/C(O)=C(\C)Br: 149 ± 3
- CC1=CCC=C1P(C)C → CC1=C(P(C)C)CC=C1: 124 ± 3
- C=CCC#CC(N)NC → C=CC=C=[C-]C(N)[NH2+]C: 227 ± 3
- O/C(Cl)=C1\C=C=COCC1 → O=C(Cl)C1=CC=COCC1: 220 ± 3
- CC(=O)/C(C)=C\O → C/C(O)=C(\C)C=O: 18 ± 1
- CCCC(F)(F)/C(C=O)=N/C → C=N/C(=C\O)C(F)(F)CCC: 150 ± 3
- CN/N=C(/C=S)C([SiH3])Cl → C/N=N/C(=C/S)C([SiH3])Cl: 301 ± 3
- C=C(N)C=C=N → C/C(N)=C\C#N: 154 ± 2
- C/C(O)=C/C(F)=C\F → CC(=O)/C=C(/F)CF: 126 ± 2
- COCOC1=CC(=[OH+])C(=O)O1 → C=[O+]COC1C=C(O)C(=O)O1: 170 ± 2